Isomers by computed energy, kcal/mol (gas phase, no zero-point energy; best shapes found)

CC(=O)C(=C=O)P(C)C  0.0
CC(=C=C=O)OP(C)C  16.9 ± 0.7
CP(C)C1(C)OC1=C=O  59.2 ± 0.7

O[C@@H]1C[C@H](Cc2ccc(F)cc2)CN1  0.0
NCC(CC=O)Cc1ccc(F)cc1  6.3 ± 1.0
NC[C@@H]1C=CO[C@H]2C=C(F)C=C[C@@H]2C1  41.4 ± 1.0

C=C(C)C(=O)S  0.0
C=C(C)C(O)=S  1.2 ± 0.4
CC1(C)SC1=O  5.5 ± 0.4

CCC(=O)OC(=N)C=O  0.0
CCC(=O)OCC#[N+][O-]  48.4 ± 0.6
CCC12OCC(=NO1)O2  93.9 ± 0.6